Easiest reactions found, calculated (gas phase, electronic energies; relative to the pair in contact; products in contact; closed-shell steps only)

**NCC1CO1.[NH4+]**

| product | barrier (kcal/mol) | reaction energy (kcal/mol) | kind |
|---|---|---|---|
| N.[NH3+]CC1CO1 | 2.2 ± 0.4 | +1.0 ± 0.4 | hydrogen transfer between molecules |
| N.OCC1C[NH2+]1 | 27.2 ± 0.4 | +8.6 ± 0.4 |  |
| N.OC1C[NH2+]C1 | 53.7 ± 0.4 | -1.5 ± 0.4 |  |


**NCC=O.[NH4+]**

| product | barrier (kcal/mol) | reaction energy (kcal/mol) | kind |
|---|---|---|---|
| N.[NH3+]CC=O | 2.8 ± 0.3 | +1.2 ± 0.3 | hydrogen transfer between molecules |
| N.[NH2+]=CCO | 35.3 ± 0.3 | +14.2 ± 0.3 |  |
| N.[NH3+]C[C]O | 55.4 ± 0.4 | +47.4 ± 0.4 |  |
| C=O.C=[NH2+].N | 69.8 ± 0.3 | +22.6 ± 0.3 | loss of ammonia |


**NCC(F)F.[NH4+]**

| product | barrier (kcal/mol) | reaction energy (kcal/mol) | kind |
|---|---|---|---|
| N.[NH3+]CC(F)F | 2.3 ± 0.4 | +0.6 ± 0.4 | hydrogen transfer between molecules |
| F.FC1C[NH2+]1.N | 39.8 ± 0.5 | +29.4 ± 0.4 | loss of ammonia |


**C[Si](C)(C)CN.[NH4+]**

| product | barrier (kcal/mol) | reaction energy (kcal/mol) | kind |
|---|---|---|---|
| C.C[Si]1(C)C[NH2+]1.N | 23.5 ± 0.5 | -12.0 ± 0.5 | loss of ammonia |


**CN.[N-]=[N+]=[N-]**

| product | barrier (kcal/mol) | reaction energy (kcal/mol) | kind |
|---|---|---|---|
| C[NH-].[N-]=[N+]=N | 53.8 ± 0.3 | +52.6 ± 0.3 | hydrogen transfer between molecules |
| [NH-]/N=N\CN | 65.6 ± 0.4 | +18.4 ± 0.4 | addition |
| [N-]=[N+]([NH-])CN | 71.2 ± 0.4 | +46.0 ± 0.4 | addition |
| CN[NH-].N#N | 85.3 ± 2.1 | +21.4 ± 0.4 |  |
| CN=[N+]=[N-].[NH2-] | 92.4 ± 2.0 | +55.1 ± 0.4 | substitution at carbon |


**CC(=O)OCN.[N-]=[N+]=[N-]**

| product | barrier (kcal/mol) | reaction energy (kcal/mol) | kind |
|---|---|---|---|
| C=N.CC(=O)[O-].[N-]=[N+]=N | 21.1 ± 0.7 | +9.8 ± 0.6 |  |
| CC1(OCN)N=N[N-]O1 | 37.7 ± 0.7 | +33.4 ± 0.7 | [3+2] cycloaddition |
| CC(=O)O/C=N\N=[N-].N | 86.1 ± 0.6 | +52.1 ± 0.7 |  |


**C[Si](C)(C)CN.[Br-]**

| product | barrier (kcal/mol) | reaction energy (kcal/mol) | kind |
|---|---|---|---|
| CN.[CH2-][Si](C)(C)Br | 85.5 ± 0.5 | +31.8 ± 0.5 |  |


**CS(=O)CN.[Br-]**

| product | barrier (kcal/mol) | reaction energy (kcal/mol) | kind |
|---|---|---|---|
| CBr.NCS[O-] | 47.3 ± 0.4 | +40.6 ± 0.5 | substitution at carbon |


**COCCN.[Br-]**

| product | barrier (kcal/mol) | reaction energy (kcal/mol) | kind |
|---|---|---|---|
| CBr.NCC[O-] | 48.9 ± 0.4 | +47.3 ± 0.4 | substitution at carbon |
| C[O-].NCCBr | 52.5 ± 0.4 | +45.2 ± 0.5 | substitution at carbon |
| CC=N.CO.[Br-] | 75.8 ± 0.4 | -1.2 ± 0.4 | loss of methanol |


**NC[N+](=O)[O-].[Br-]**

| product | barrier (kcal/mol) | reaction energy (kcal/mol) | kind |
|---|---|---|---|
| NCN=O.[O-]Br | 71.8 ± 0.5 | +63.8 ± 0.6 | substitution at oxygen |


**CC(C)(C)CN.[Br-]**

| product | barrier (kcal/mol) | reaction energy (kcal/mol) | kind |
|---|---|---|---|
| CC(C)(C)C=N.[Br-].[H][H] | 78.9 ± 0.5 | +34.6 ± 0.5 | loss of hydrogen |


**NCCCO.[Cl-]**

| product | barrier (kcal/mol) | reaction energy (kcal/mol) | kind |
|---|---|---|---|
| C=CCN.O.[Cl-] | 72.0 ± 0.5 | -0.3 ± 0.4 | loss of water |
| NCCCCl.[OH-] | 82.9 ± 0.4 | +45.0 ± 0.4 | substitution at carbon |
| CCCN.[O-]Cl | 103.5 ± 0.5 | +62.1 ± 0.4 |  |